Loss of hydrogen: 12 computed examples (gas phase, electronic energies; closed-shell steps only; from a machine-learned potential)

barrier in kcal/mol
CC([SiH3])CS>>CC([SiH3])C=S.[H][H]  81.9 ± 0.3
O/C(=N\C(O)O)C(O)O>>O=C(N=C(O)O)C(O)O.[H][H]  52.2 ± 0.6
C/C=C(\C)C(C)(S)CN>>C/C=C(\C)C(C)(S)C=N.[H][H]  65.0 ± 0.6
OCC1(O)COC1>>O=CC1(O)COC1.[H][H]  89.9 ± 0.3
B[C@@]12CC[C@@H]1C[C@H](C)C2>>C[C@@H]1CC2=CC[C@@H](B2)C1.[H][H]  79.1 ± 0.6
NCC(Cl)(Cl)C(O)O>>NCC(Cl)(Cl)C(=O)O.[H][H]  86.0 ± 0.6
CC(C)CC(O)F>>CC(C)CC(=O)F.[H][H]  87.5 ± 0.5
CSCCCP>>CSCCC=P.[H][H]  106.3 ± 0.4
CC1CNNCC1=N>>CC1CN=[NH+][CH-]C1=N.[H][H]  64.0 ± 0.6
C=CC[C@@H]1NN(C)[C@H]1C>>C=CCC1N=[N+](C)[C-]1C.[H][H]  67.6 ± 0.6
CC([SiH3])CS>>CC1CS[SiH2]1.[H][H]  55.4 ± 0.3
CNC(C)CN=N>>CNC(C)C=[N+]=[N-].[H][H]  56.3 ± 0.5